Loss of hydrogen sulfide, calculated (gas phase, no zero-point energy; products apart; closed-shell steps only; ±2 kJ/mol)

(reaction energy; kJ/mol)
CC1CN(S)N1S → CC1C[N+]([S-])=N1.S: 2
NC(O)(S)CCNS → NC(=O)CCNS.S: -30
O/N=C/C(O)=N/CS → C=NC(=O)/C=N/O.S: 72
NC(O)(S)CCNS → N=C(O)CCNS.S: 22
CNC(CSC(=O)S)OC → COC1CSC(=O)N1C.S: -25
CC[C@@](N)(S)[C@@H](C)P → CCC(=N)C(C)P.S: 54
N=C1CC=C(N)C1(S)Cl → N=C1C=CC(N)=C1Cl.S: 61
CCCC(C)N(O)S → CCCC(C)N=O.S: 45
N[C@@H]1CO[C@@H]1ONCS → C=NO[C@H]1OC[C@H]1N.S: 50
CC(N)(N)C(C)(F)S → C=C(F)C(C)(N)N.S: 102
CC(C)(S)C(N)NS → C=C(C)C(N)NS.S: 106